CC(=O)NCC(=O)F with 6 partners: lowest calculated barriers found (gas phase, electronic energies; reactants and products apart; machine-learned potential, ±0.7 kcal/mol)

| partner | products | barrier (kcal/mol) | reaction energy (kcal/mol) |
|---|---|---|---|
| silane | CC(NCC(=O)F)O[SiH3] | 36.7 | -21.7 |
| ammonia | CC(=O)NCC(N)=O.F | 14.4 | -9.5 |
| formic acid | CC(O)(NCC(=O)F)OC=O | 9.5 | 4.0 |
| hydrazine | CC(=O)NCC(O)(F)NN | 31.3 | -13.4 |
| phosphaethene | C=C(NCC(=O)F)OPC | 31.2 | -7.6 |
| borane | BF.CC(=O)NCC=O | 11.9 | -36.4 |